[1,3] shift of a group, calculated barrier and reaction energy (gas phase, no zero-point energy; closed-shell steps only)

(barrier, reaction energy; kcal/mol)
NCOC(=S)CC(F)F | NCSC(=O)CC(F)F | 30.3 ± 0.6 | -8.6 ± 0.6
CC1(C)COC(Br)=C1N | CC1(C)CC1(N)C(=O)Br | 46.2 ± 2.1 | -5.9 ± 0.6
CC[C@](C=O)(SC=O)[C@H](C)O | CC/C(=C\OC(C)O)SC=O | 46.5 ± 0.8 | 6.5 ± 0.8
OB(O)COC(=S)CBr | O=C(CBr)SCB(O)O | 52.1 ± 0.6 | -13.3 ± 0.6
C#COCCC=C | C=CCCC=C=O | 64.2 ± 0.3 | -39.8 ± 0.3
COC(=S)C[N+](=O)[O-] | C=[N+]([O-])OC(=S)OC | 67.9 ± 0.6 | 18.4 ± 0.6